Loss of propene, calculated barrier (electronic energies, gas phase; closed-shell steps only; ±3 kJ/mol)

barrier in kJ/mol
- CC(C=O)CS → C=CC.O=CS: 272
- C/C=C(/C)C(S)CCC → C=CC.CC/C(C)=C/S: 252
- C=C(Cl)C(C(C)C)P(C)F → C/C(Cl)=C/P(C)F.C=CC: 243
- C=C=C(N)N(C)C(C)C → C=C=C(N)NC.C=CC: 306
- CCCOC#CN1CC1 → C=CC.O=C=CN1CC1: 144
- CC(C)/C=N/N → C=CC.[CH]NN: 342